Lowest calculated barriers found (electronic energies, gas phase; products apart; from a machine-learned potential, ±0.6 kcal/mol)

reactant: C/C=C(\C)SC(C)C=O
product: C/C=C/OC(C)C(C)=S
reaction energy: 11.3 kcal/mol
barrier: 38.0 kcal/mol

reactant: C/C=C(\C)SC(C)C=O
product: C=CC=O.CCC(C)=S
reaction energy: 19.8 kcal/mol
barrier: 44.5 kcal/mol

reactant: C/C=C(\C)SC(C)C=O
product: CC(=S)[C@H](C)[C@H]1O[C@@H]1C
reaction energy: 15.2 kcal/mol
barrier: 49.7 kcal/mol

reactant: C/C=C(\C)SC(C)C=O
product: C=C1S[C@H](C)CO[C@@H]1C
reaction energy: -0.7 kcal/mol
barrier: 53.4 kcal/mol

reactant: C/C=C(\C)SC(C)C=O
product: CC=C=O.CCC(C)=S
reaction energy: 20.4 kcal/mol
barrier: 61.7 kcal/mol